Loss of hydrogen: 12 computed examples (gas phase, no zero-point energy; products apart; closed-shell steps only; machine-learned potential)

barrier, reaction energy in kJ/mol
CC(CO)C[SiH3] | CC1CO[SiH2]C1.[H][H] | 174 ± 2 | -47 ± 2
OCC=C(O)O | O=C(O)/C=C\O.[H][H] | 238 ± 1 | 0 ± 1
CC(CO)C[SiH3] | CC(C=O)C[SiH3].[H][H] | 380 ± 2 | 101 ± 2
C/C=C\S | C=CC=S.[H][H] | 234 ± 1 | 138 ± 1
C/C=C/CO | C=C/C=C\O.[H][H] | 381 ± 1 | 126 ± 1
C/C=C/CN | C=C/C=C\N.[H][H] | 378 ± 2 | 119 ± 1
C/C=C/CO | C/C=C/C=O.[H][H] | 381 ± 1 | 85 ± 1
C/C=C/[SiH3] | CC1=C[SiH2]1.[H][H] | 405 ± 1 | 200 ± 1
C/C(Br)=C/CO | C/C(Br)=C/C=O.[H][H] | 389 ± 2 | 93 ± 2
C/C=C(/C)CN | C=C/C(C)=C\N.[H][H] | 283 ± 2 | 116 ± 2
C=C(C)[SiH3] | C=C1C[SiH2]1.[H][H] | 424 ± 2 | 222 ± 1
C/C(=C/B(O)O)CO | C/C(C=O)=C/B(O)O.[H][H] | 390 ± 2 | 109 ± 2